Computed reactions, easiest found (gas phase, electronic energies; relative to separate molecules; products apart, ions in contact; closed-shell steps only; from a machine-learned potential)

{"reactant": "C=NN1C=C1.O=C=C1NC1Br", "reactions_kcal_mol": [{"product": "C=NN1C[C@@H]1C(=O)C1=N[C@@H]1Br", "barrier": 15.2, "reaction_energy": -75.5, "error": 0.8, "type": "addition"}]}

* * *

{"reactant": "[O-]COO", "reactions_kcal_mol": [{"product": "[O-]C(O)O", "barrier": 26.1, "reaction_energy": -70.4, "error": 0.3}, {"product": "O=CO[O-].[H][H]", "barrier": 35.5, "reaction_energy": 10.0, "error": 0.2, "type": "loss of hydrogen"}, {"product": "O.O=C[O-]", "barrier": 37.2, "reaction_energy": -102.0, "error": 2.1, "type": "loss of water"}]}

* * *

{"reactant": "COCC(O)(CN)N=O", "reactions_kcal_mol": [{"product": "C=N.COC/C(O)=N/O", "barrier": 25.4, "reaction_energy": 4.0, "error": 0.6}, {"product": "COCC(=O)N(O)CN", "barrier": 46.0, "reaction_energy": -19.3, "error": 0.7}, {"product": "CO/C=C(\\CN)N=O.O", "barrier": 78.0, "reaction_energy": 10.1, "error": 0.7, "type": "loss of water"}]}

* * *

{"reactant": "O=C1[C@@H]2CC(=S)[C@@]1(F)NO2", "reactions_kcal_mol": [{"product": "N=C(F)C(=S)CC=O.[C-]#[O+]", "barrier": 27.2, "reaction_energy": -42.4, "error": 0.8, "type": "loss of carbon monoxide"}, {"product": "O=[NH+]C1(F)C(=S)CC=C1[O-]", "barrier": 36.3, "reaction_energy": 29.4, "error": 2.1, "type": "ring opening"}, {"product": "[O+]#CC1CC([S-])=C(F)NO1", "barrier": 37.2, "reaction_energy": 34.4, "error": 2.1, "type": "ring opening"}, {"product": "O=C1[C@@H]2C[C@@]3(S)N(O2)[C@@]13F", "barrier": 45.2, "reaction_energy": 2.7, "error": 0.8}, {"product": "O=C1C(F)=NOC1CC=S", "barrier": 51.3, "reaction_energy": -7.7, "error": 2.1}, {"product": "O=C1C=CC(=S)C1(F)NO", "barrier": 55.6, "reaction_energy": -14.7, "error": 0.7}, {"product": "O=C1[C@@H]2C=C(S)[C@@]1(F)NO2", "barrier": 63.9, "reaction_energy": 2.3, "error": 0.7, "type": "[1,3] hydrogen shift"}, {"product": "O[C@]12[C@@H]3CC(=S)[C@@]1(F)N2O3", "barrier": 78.6, "reaction_energy": 24.8, "error": 0.7}]}

* * *

{"reactant": "C/C(S)=C(\\C)C(C)S", "reactions_kcal_mol": [{"product": "C/C=C(\\C)C(C)=S.S", "barrier": 31.2, "reaction_energy": 14.2, "error": 0.6, "type": "loss of hydrogen sulfide"}, {"product": "C/C=C(/C)C(C)=S.S", "barrier": 36.6, "reaction_energy": 17.9, "error": 0.6, "type": "loss of hydrogen sulfide"}, {"product": "CC(=S)[C@@H](C)[C@@H](C)S", "barrier": 47.5, "reaction_energy": -1.1, "error": 0.6}, {"product": "C=C/C(C)=C(/C)S.S", "barrier": 63.4, "reaction_energy": 19.2, "error": 2.1, "type": "loss of hydrogen sulfide"}, {"product": "C.CC(=S)/C(C)=C/S", "barrier": 63.4, "reaction_energy": 14.1, "error": 0.6, "type": "loss of methane"}, {"product": "C.CC(=S)/C(C)=C\\S", "barrier": 67.6, "reaction_energy": 14.3, "error": 0.6, "type": "loss of methane"}]}

* * *

{"reactant": "CSCNC(C)(C)C=O", "reactions_kcal_mol": [{"product": "C=NC(C)(C)C=O.CS", "barrier": 53.9, "reaction_energy": 19.9, "error": 0.6, "type": "loss of methanethiol"}, {"product": "CC(C)=CO.CSC=N", "barrier": 58.8, "reaction_energy": 16.6, "error": 0.7}, {"product": "CSCN1C(O)C1(C)C", "barrier": 62.7, "reaction_energy": 18.1, "error": 0.6}, {"product": "C=C(C)C=O.CSCN", "barrier": 67.2, "reaction_energy": 15.1, "error": 0.6}, {"product": "CSCN=C(C)C.[C-]#[O+].[H][H]", "barrier": 71.9, "reaction_energy": 28.1, "error": 0.7}]}

* * *

{"reactant": "NC(N)=C(O)O.NOCC(O)O", "reactions_kcal_mol": [{"product": "NC(=[NH2+])C(O)O.[NH-]OCC(O)O", "barrier": 46.4, "reaction_energy": 38.0, "error": 2.2, "type": "hydrogen transfer between molecules"}]}

* * *

{"reactant": "C#CC(=C)[C@@]1(C)[C@H](C)[C@H]1N", "reactions_kcal_mol": [{"product": "CC1=C=CN[C@@H]2[C@@H](C)[C@]12C", "barrier": 58.8, "reaction_energy": 6.6, "error": 0.8}]}

* * *

{"reactant": "CC(CO)NO.O=CC/C=C/O", "reactions_kcal_mol": [{"product": "C[C@@H](CO)N(O)[C@@H](O)C/C=C/O", "barrier": 30.9, "reaction_energy": -11.6, "error": 0.8, "type": "addition"}]}

* * *

{"reactant": "CC(C)CC(CS)C(=O)Cl", "reactions_kcal_mol": [{"product": "CC(C)CC1CSC1=O.Cl", "barrier": 34.5, "reaction_energy": 9.8, "error": 0.7, "type": "loss of hydrogen chloride"}, {"product": "CC(C)C[C@@H]1CS[C@@]1(O)Cl", "barrier": 51.5, "reaction_energy": 13.2, "error": 0.7}, {"product": "C=S.CC(C)C/C=C(/O)Cl", "barrier": 58.6, "reaction_energy": 45.8, "error": 0.7}]}

* * *

{"reactant": "C/C=N\\N(SC)C(C)N", "reactions_kcal_mol": [{"product": "C/C=N\\NSC.CC=N", "barrier": 54.1, "reaction_energy": 18.9, "error": 0.6}, {"product": "C.C/C=N\\N(C=N)SC", "barrier": 88.1, "reaction_energy": 13.2, "error": 2.1, "type": "loss of methane"}]}

* * *

{"reactant": "CC(=S)CC[C@@H]1C[C@H]1C", "reactions_kcal_mol": [{"product": "C=C(S)CC[C@@H]1C[C@H]1C", "barrier": 58.8, "reaction_energy": 4.0, "error": 0.7, "type": "[1,3] hydrogen shift"}, {"product": "C/C(S)=C/C[C@@H]1C[C@H]1C", "barrier": 62.4, "reaction_energy": 2.1, "error": 0.6, "type": "[1,3] hydrogen shift"}, {"product": "C=C[C@@H]1C[C@H]1C.CC=S", "barrier": 64.9, "reaction_energy": 27.1, "error": 2.1}, {"product": "C/C=C/CCCC(C)=S", "barrier": 73.2, "reaction_energy": -5.9, "error": 2.1}, {"product": "CC(=S)C/C=C/C(C)C", "barrier": 80.5, "reaction_energy": -7.3, "error": 2.1}]}